Calculated relative energies of isomers, eV (electronic energies, gas phase; best shapes found; machine-learned potential)

isomer,energy
C=C/C=C\CC=C=O,0.00
O=C=C/C=C/C1CC1,0.20 ± 0.01
O=C1C=CC1C1CC1,0.34 ± 0.01
O=C/C=C\C=C1CC1,0.54 ± 0.01
O=C/C=C\[C@@H]1[C@H]2C[C@@H]12,1.01 ± 0.01
O=C/C=C\[C@H]1[C@H]2C[C@@H]12,1.08 ± 0.01
OC#C/C=C/C1CC1,1.54 ± 0.01
OC1=CC1C=C1CC1,2.49 ± 0.01

isomer,energy
C=C[SiH](C#N)N=C,0.00
C=NC1=C[SiH]1N=C,2.18 ± 0.02
C=N[Si@@H]1C2=NC[C@@H]21,3.68 ± 0.02

isomer,energy
O=C(F)/C=C\C=C(F)F,0.00
O=C=C/C=C\C(F)(F)F,0.23 ± 0.03
O=C1C=CC1C(F)(F)F,0.37 ± 0.03
OC#C/C=C\C(F)(F)F,1.62 ± 0.03

isomer,energy
C=C1[C@@H](C)CO[C@@]1(C)N,0.00
C=C(N)[C@@H]1COC[C@@H]1C,0.31 ± 0.03
C=C(C(C)=N)C(C)CO,0.31 ± 0.03
C=C1[C@@H](C)COC[C@@H]1N,0.31 ± 0.03
C=C(N)C(=C)C(C)CO,0.58 ± 0.03
C=C(N)[C@@]1(C)OC[C@@H]1C,0.75 ± 0.03
C[C@@H](CO)[C@@]1(C)CC1=N,1.34 ± 0.03

isomer,energy
C=C(Cl)C(C)(O)C=N,0.00
C[C@]1(Cl)N=C[C@@]1(C)O,0.20 ± 0.02
C[C@@]1(O)C=N[C@@]1(C)Cl,0.24 ± 0.02
C[C@]1(C=N)O[C@@]1(C)Cl,0.28 ± 0.02

isomer,energy
B/C=C/C(=O)C(C)C,0.00
B/C=C(\C=O)C(C)C,0.13 ± 0.02
B=CC(=O)CC(C)C,0.53 ± 0.02
BOC1=CC1C(C)C,0.76 ± 0.02
B[C@@H]1C(=O)[C@H]1C(C)C,0.78 ± 0.02
B=CC(C=O)C(C)C,1.03 ± 0.02
[BH3-]/C=C(\C#[O+])C(C)C,1.30 ± 0.02

isomer,energy
CCC(F)N(C)C=O,0.00
C[C@@H]1OCN(C)[C@H]1F,0.71 ± 0.02
C/C=C(\F)N(C)CO,1.11 ± 0.02

isomer,energy
C=C1C(=O)OC(Cl)=C1O,0.00
C=C=C(O)C(=O)C(=O)Cl,1.06 ± 0.03
C=C1C(=O)C1(O)C(=O)Cl,1.93 ± 0.03

isomer,energy
CN/C=C/CC(C)C,0.00
CNCC(C)=C(C)C,0.18 ± 0.02
C=C(CNC)C(C)C,0.23 ± 0.02
CNCC1CC1(C)C,0.44 ± 0.02

isomer,energy
CC(=O)N(C)CCl,0.00
C/N=C(\C)OCCl,0.84 ± 0.02
C=C(NC)OCCl,1.34 ± 0.02